Computed reactant, transition state and product (electronic energies, gas phase; ±0.6 kcal/mol)

CCC(=O)COC#N → CC/C(O)=C\OC#N ([1,3] hydrogen shift)

15
reactant, positions in Å
C 0.93 -1.49 -0.61
C 0.82 -0.55 0.60
C -0.62 -0.25 0.91
O -1.22 -0.72 1.85
C -1.43 0.62 -0.04
O -0.63 1.32 -1.03
C 0.02 2.33 -0.56
N 0.62 3.24 -0.16
H 0.41 -2.43 -0.42
H 0.50 -1.04 -1.50
H 1.97 -1.72 -0.81
H 1.24 -1.02 1.49
H 1.36 0.37 0.40
H -2.01 1.34 0.54
H -2.10 -0.01 -0.62

15
transition state, 66.5 kcal/mol above the reactant
C 1.18 -1.41 -0.42
C 0.77 -0.45 0.71
C -0.69 -0.22 0.66
O -1.52 -0.96 1.29
C -1.49 0.71 -0.08
O -0.94 1.24 -1.31
C -0.10 2.21 -1.13
N 0.67 3.06 -0.97
H 0.68 -2.37 -0.31
H 0.92 -0.99 -1.39
H 2.25 -1.57 -0.39
H 1.01 -0.90 1.68
H 1.29 0.50 0.61
H -1.86 1.50 0.56
H -2.32 -0.37 0.52

15
product, 11.5 kcal/mol relative to the reactant
C 0.80 -1.94 -0.60
C 0.83 -0.66 0.23
C -0.53 -0.09 0.43
O -1.34 -0.93 1.13
C -0.97 1.08 -0.02
O -0.10 1.89 -0.80
C 0.05 3.09 -0.34
N 0.20 4.17 0.04
H 0.16 -2.69 -0.12
H 0.41 -1.75 -1.60
H 1.80 -2.36 -0.69
H 1.25 -0.86 1.21
H 1.45 0.09 -0.25
H -1.96 1.49 0.12
H -2.20 -0.52 1.27

Changing bonds at start, saddle and product (Å; atoms numbered as listed): C5–H15 1.09, 1.49, 2.40; O4–H15 2.72, 1.25, 0.96


OC1CS1 → O=CCS

8
reactant, positions in Å
C -0.55 -0.70 -0.28
S 0.62 -0.94 1.10
C -0.04 0.55 0.30
O 0.82 1.37 -0.41
H -1.57 -0.99 -0.07
H -0.18 -0.98 -1.25
H -0.70 1.14 0.91
H 1.52 0.82 -0.77

8
transition state, 33.4 kcal/mol above the reactant
C 0.76 -0.22 -0.15
S 0.77 1.57 0.26
C -0.60 -0.50 0.28
O -1.57 0.21 -0.14
H 0.88 -0.39 -1.22
H 1.48 -0.81 0.41
H -0.88 -1.30 0.96
H -1.02 1.09 -0.41

8
product, -6.4 kcal/mol relative to the reactant
C 0.65 -0.18 -0.06
S 0.81 1.61 -0.18
C -0.77 -0.67 0.11
O -1.75 0.04 0.16
H 1.05 -0.67 -0.95
H 1.22 -0.56 0.79
H -0.86 -1.76 0.19
H -0.51 1.84 -0.08

Changing bonds at start, saddle and product (Å; atoms numbered as listed): S2–C3 1.82, 2.49, 2.79; O4–H8 0.96, 1.07, 2.20; S2–H8 2.73, 1.97, 1.34


CC[C@]1(C)[C@H](O)[C@H](N)[C@H]1P → CC[C@@H](C)[C@H](P)[C@@H](N)C=O

26
reactant, positions in Å
C 0.97 0.67 2.49
C 1.08 -0.41 1.42
C -0.05 -0.38 0.40
C -1.40 -0.70 1.03
C 0.14 -1.26 -0.88
O 1.48 -1.45 -1.26
C -0.42 -0.08 -1.72
N 0.16 0.25 -3.00
C -0.09 0.86 -0.55
P -1.15 2.32 -0.16
H 1.83 0.62 3.16
H 0.95 1.66 2.04
H 0.07 0.56 3.08
H 2.03 -0.30 0.89
H 1.10 -1.40 1.89
H -1.69 0.06 1.76
H -1.35 -1.66 1.55
H -2.19 -0.76 0.29
H -0.41 -2.20 -0.89
H 1.90 -2.03 -0.62
H -1.50 -0.18 -1.84
H -0.23 -0.32 -3.73
H 1.15 0.07 -2.97
H 0.93 1.23 -0.68
H -1.09 2.90 -1.44
H -2.41 1.71 -0.39

26
transition state, 76.1 kcal/mol above the reactant
C 1.14 0.79 2.40
C 1.19 -0.39 1.43
C 0.01 -0.42 0.46
C -1.28 -0.85 1.10
C 0.06 -1.40 -1.18
O 1.34 -1.73 -1.46
C -0.47 -0.06 -1.76
N 0.16 0.36 -2.98
C -0.08 0.76 -0.52
P -1.11 2.22 -0.05
H 2.00 0.76 3.06
H 1.16 1.74 1.86
H 0.24 0.76 3.01
H 2.13 -0.35 0.87
H 1.21 -1.33 2.00
H -1.59 -0.14 1.87
H -1.17 -1.83 1.58
H -2.10 -0.92 0.38
H -0.65 -2.22 -1.06
H 0.91 -1.34 -0.25
H -1.55 -0.10 -1.88
H -0.31 -0.06 -3.78
H 1.11 0.01 -2.98
H 0.93 1.14 -0.69
H -1.12 2.80 -1.34
H -2.37 1.60 -0.22

26
product, -1.7 kcal/mol relative to the reactant
C 0.88 1.03 2.63
C 1.16 -0.19 1.76
C 0.15 -0.56 0.67
C -1.24 -0.81 1.23
C 0.14 -1.69 -1.98
O 1.12 -1.97 -2.61
C -0.39 -0.26 -1.85
N -0.02 0.55 -3.00
C 0.15 0.39 -0.55
P -0.68 2.03 -0.21
H 1.61 1.08 3.44
H 0.94 1.96 2.07
H -0.11 0.99 3.08
H 2.14 -0.08 1.30
H 1.23 -1.06 2.42
H -1.68 0.09 1.66
H -1.21 -1.57 2.01
H -1.93 -1.17 0.46
H -0.43 -2.48 -1.46
H 0.52 -1.52 0.30
H -1.48 -0.32 -1.79
H -0.57 0.30 -3.80
H 0.94 0.34 -3.25
H 1.20 0.65 -0.76
H -0.64 2.50 -1.54
H -2.02 1.57 -0.32

Bond lengths, start to saddle to product (Å; atoms in order): C3–C5 1.56, 1.91, 2.87; O6–H20 0.96, 1.34, 3.00; C3–H20 2.76, 1.47, 1.09